Calculated reactions (gas phase, electronic energies; relative to separate molecules; closed-shell steps only; ±0.8 kcal/mol)

{"reactant": "C[C@@H]1N[C@@]12C=CO2", "reactions_kcal_mol": [{"product": "CC1N/C1=C/C=O", "barrier": 21, "type": "ring opening"}, {"product": "CC1N/C1=C\\C=O", "barrier": 27, "type": "ring opening"}, {"product": "CCN=C=CC=O", "barrier": 59}]}

* * *

{"reactant": "CCC(C)=O.CCN1NC1S", "reactions_kcal_mol": [{"product": "CC.CCN1NC1SC(C)=O", "barrier": 66}, {"product": "C.CCC(=O)SC1NN1CC", "barrier": 74}, {"product": "CC.CCN1C(S)N1C(C)=O", "barrier": 81}, {"product": "C.CCC(=O)N1C(S)N1CC", "barrier": 81}]}

* * *

{"reactant": "N#C[N+]1=C=CN=C1[O-].NOC1=NCC1", "reactions_kcal_mol": [{"product": "N#CN1C(=O)N=C[C@@H]1[C@H]1CC(ON)=N1", "barrier": 7, "type": "addition"}]}

* * *

{"reactant": "CC(=N)C#CBr.CC(O)(Cl)C=O", "reactions_kcal_mol": [{"product": "CC1=C=C(Br)O[C@@H]([C@@](C)(O)Cl)N1", "barrier": 36, "type": "[4+2] cycloaddition"}, {"product": "CC(=N)/C(=C\\Br)OC(C)(Cl)C=O", "barrier": 51, "type": "addition"}, {"product": "CC1=C=C(Br)[C@@H]([C@](C)(O)Cl)ON1", "barrier": 54, "type": "[4+2] cycloaddition"}]}